Reactions found by calculation (electronic energies, gas phase; relative to separate molecules; machine-learned potential, ±0.8 kcal/mol)

C1=NN1C[CH:4]=[O:3].CC(F)[C:2]#C[CH3:1] → C[C@@H](F)[C:2](=C=[CH2:1])[C@H:4](CN1C=N1)[OH:3] (addition): broken C1–H5; formed C2–C4, H5–O3; activation energy 27.0 kcal/mol, reaction energy -16.4 kcal/mol

CC(F)[C:2]#C[CH3:1].O=CCN1[CH:3]=[N:4]1 → CC(F)[C:2](=C=[CH2:1])[N:4]1N(CC=O)[CH2:3]1 (addition): broken C1–H5; formed C2–N4, H5–C3; activation energy 33.9 kcal/mol, reaction energy -30.1 kcal/mol